Computed reactions, easiest found (electronic energies, gas phase; from a machine-learned potential, ±0.5 kcal/mol)

Reactions of BrC1=CCC2=C1C2
  BrC1=C2CC2C=C1   barrier 32.0 kcal/mol, ΔE = -20.7 kcal/mol
  BrC1=C2CC2=CC1   barrier 33.0 kcal/mol, ΔE = 2.1 kcal/mol